Isomers, calculated energies in kJ/mol (gas phase, electronic energies; best shapes found; from a machine-learned potential)

CC(=O)[C@@H]1CC[C@H](B(O)O)CC1 < O=CC[C@@H]1CC[C@H](B(O)O)CC1 < OCC=C1CCC(B(O)O)CC1 < OB(O)[C@@H]1CC[C@H]([C@H]2CO2)CC1
0, 28 ± 4, 74 ± 4, 106 ± 4

N/C=C1\C(=O)C=NC1S < C=N[C@H]1SC(=O)[C@@H]1C=N < C=NC(S)C(=C=O)C=N < C=[NH+]C1SC([O-])=C1C=N < C=[NH+]C([S-])C(=C=O)C=N < N=CC#COC/N=C/S < C=N[C@H]([S-])[C@@H](C#[O+])C=N
0, 79 ± 3, 140 ± 3, 156 ± 3, 226 ± 3, 287 ± 3, 310 ± 9